Calculated reactions, lowest barriers found (gas phase, electronic energies; reactants and products apart; from a machine-learned potential)

product, barrier, reaction energy (kcal/mol)

Reactions of CC(C)(N)C(C)(N)O
CC(=O)C(C)(C)N.N	37.3 ± 0.6	9.3 ± 0.6  (loss of ammonia)
CC(=N)C(C)(C)N.O	54.3 ± 0.6	14.1 ± 0.6  (loss of water)
C=C(N)C(C)(C)N.O	64.3 ± 0.6	17.0 ± 0.6  (loss of water)
CC(C)(C)C(N)=O.N	70.9 ± 0.6	-6.2 ± 0.6  (loss of ammonia)
CC(=N)O.C[C-](C)[NH3+]	76.7 ± 0.6	77.4 ± 0.6
C.CC(C)(N)C(=N)O	90.6 ± 0.6	8.3 ± 0.6  (loss of methane)
CC(=N)O.CC(C)N	95.2 ± 0.6	12.4 ± 0.6

---

Reactions of C=C(C)C(O)S.C=C(S)SC
CSC(=S)CC[C@@H](C)[C@@H](O)S	24.1 ± 0.8	-34.4 ± 0.8  (addition)

---

Reactions of C/N=N/C1=C(CO)C1
C=C([C]/N=N/C)CO	24.8 ± 0.6	-13.9 ± 0.6  (ring opening)
CN/N=C1/CC12CO2	37.0 ± 0.6	7.7 ± 0.6
CN/N=C1/C/C1=C/O	41.2 ± 0.6	-8.7 ± 0.6  ([1,5] hydrogen shift)
CN/N=C1C=C\1CO	55.7 ± 0.6	2.2 ± 0.6  ([1,5] hydrogen shift)
C=N/N=C1/CC1CO	59.1 ± 2.1	-22.8 ± 0.6  ([1,5] hydrogen shift)
C=NNC1=C(CO)C1	67.9 ± 0.6	-3.4 ± 0.6  ([1,3] hydrogen shift)

---

Reactions of C=C=C(CO)/C(C)=C/N
C=C1C(CO)=C(C)C1N	29.8 ± 0.7	-2.6 ± 0.7  (ring closure (ring of 4))
CC1=C(CO)C1(C)C=N	61.4 ± 0.7	14.0 ± 0.6
C=C1/C(=C(\C)CN)C1O	71.4 ± 2.1	18.5 ± 0.6